Calculated reactions (electronic energies, gas phase; relative to separate molecules)

reactant: FCC(C=[CH2:1])=[O:2].[SiH4:3]
product: FC/C(=C/[CH3:1])[O:2][SiH3:3]
bonds: broken Si3–H4; formed C1–H4, O2–Si3
barrier: 1.10 ± 0.02 eV

reactant: C=C[C:1](CF)=[O:2].[SiH4:3]
product: C=C[CH:1](CF)[O:2][SiH3:3]
bonds: broken Si3–H4; formed C1–H4, O2–Si3
barrier: 1.51 ± 0.02 eV

reactant: FCC(C=[CH2:1])=[O:2].[SiH4:3]
product: FC/C(=C/[CH2:1][SiH3:3])[OH:2]
bonds: broken Si3–H4; formed C1–Si3, O2–H4
barrier: 1.58 ± 0.02 eV

reactant: O=C(CF)[CH:2]=[CH2:1].[SiH4:3]
product: O=C(CF)[CH:2]([CH3:1])[SiH3:3]
bonds: broken Si3–H4; formed C1–H4, C2–Si3
barrier: 1.78 ± 0.02 eV

reactant: O=C(CF)[CH:2]=[CH2:1].[SiH4:3]
product: O=C(CF)[CH2:2][CH2:1][SiH3:3]
bonds: broken Si3–H4; formed C1–Si3, C2–H4
barrier: 2.38 ± 0.09 eV